Loss of methane, calculated (gas phase, electronic energies; closed-shell steps only)

barrier in kcal/mol
C[BH2-][OH+]CC(C)=O>>BOCC(C)=O.C  31.7 ± 0.5
C[BH-](C)[NH2+]Cc1cccs1>>C.CBNCc1cccs1  45.1 ± 0.7
CN/C(N)=C/SC>>C.CNC(=N)C=S  62.8 ± 0.5
C#C/C(=C/N)SC>>C.C#CC(=S)C=N  66.2 ± 0.5
CCCC/N=C(/C)OC>>C.CCC/C=N/C(C)=O  68.9 ± 0.6
C[BH-](C)CC=[N+](C)C>>C.C/N=C/CB(C)C  69.3 ± 0.6
CCOC/C(O)=C(\Br)CC>>C.C=C(Br)C(=O)COCC  71.6 ± 0.7
CCC[C@](C)(O)N[C@H](C)P>>C.CCCC(=O)NC(C)P  71.7 ± 0.7
CC(O)(O)CCCO>>C.O=C(O)CCCO  82.5 ± 0.3
CCP(C)C#CC(C)S>>C.CCP=C=C=C(C)S  84.7 ± 0.6
C[C@H](O)[C@@]1(N)CCCC1(C)C>>C.CC1=CCC[C@]1(N)[C@H](C)O  85.4 ± 2.2
CC(=S)[C@H](C)[C@@](C)(O)C=N>>C.CC(=S)C(C)C(=O)C=N  95.5 ± 0.7